Computed reactant, transition state and product (gas phase, no zero-point energy; ±1.2 kcal/mol)

N#CC(F)Cl → FC=C=NCl ([1,3] shift of a group)

Reactant (Å):
C 0.27 -0.29 -0.12
F 1.28 0.49 -0.58
Cl -0.47 -1.16 -1.46
C -0.74 0.55 0.55
N -1.52 1.19 1.11
H 0.68 -1.02 0.57

Transition state (Å), 73 kcal/mol above it:
C 0.79 0.08 0.36
F 1.72 0.71 -0.34
Cl -1.79 -1.21 -1.85
C -0.43 0.70 0.55
N -1.48 1.18 0.71
H 1.06 -0.89 0.75

Product (Å), at +51 kcal/mol:
C 0.96 -0.14 0.21
F 1.91 0.52 -0.46
Cl -2.58 0.17 -0.86
C -0.28 0.29 0.20
N -1.42 0.74 0.35
H 1.28 -1.02 0.74

Bond lengths, start to saddle to product (Å; atoms in order): C1-Cl3 1.76, 3.63, 3.71; Cl3-N5 3.63, 3.51, 1.77